Lowest calculated barriers found (gas phase, no zero-point energy; products apart; closed-shell steps only)

{
 "reactant": "CCC=C=C(F)CC",
 "reactions_kj_mol": [
  {
   "product": "C#CC(F)CC.C=C",
   "barrier": 248,
   "reaction_energy": 121,
   "error": 2,
   "type": "loss of ethylene"
  },
  {
   "product": "CCC#CC(F)CC",
   "barrier": 250,
   "reaction_energy": -7,
   "error": 2,
   "type": "[1,3] shift of a group"
  },
  {
   "product": "C/C=C/C#CCC.F",
   "barrier": 276,
   "reaction_energy": 31,
   "error": 3,
   "type": "loss of hydrogen fluoride"
  },
  {
   "product": "C/C=C\\C#CCC.F",
   "barrier": 280,
   "reaction_energy": 28,
   "error": 3,
   "type": "loss of hydrogen fluoride"
  },
  {
   "product": "CC=C=C=CCC.F",
   "barrier": 287,
   "reaction_energy": 76,
   "error": 2,
   "type": "loss of hydrogen fluoride"
  },
  {
   "product": "CCC1=C(F)C1CC",
   "barrier": 315,
   "reaction_energy": 95,
   "error": 9
  }
 ]
}

{
 "reactant": "CC/C(O)=N\\C",
 "reactions_kj_mol": [
  {
   "product": "CCC(=O)NC",
   "barrier": 133,
   "reaction_energy": -57,
   "error": 2,
   "type": "[1,3] hydrogen shift"
  }
 ]
}

{
 "reactant": "S=NC1(CCl)CCN=N1",
 "reactions_kj_mol": [
  {
   "product": "N#[N+]CC/C(CCl)=N/[S-]",
   "barrier": 59,
   "reaction_energy": 22,
   "error": 9,
   "type": "ring opening"
  },
  {
   "product": "N#[N+]CC/C(CCl)=N\\[S-]",
   "barrier": 60,
   "reaction_energy": 28,
   "error": 9,
   "type": "ring opening"
  },
  {
   "product": "[S-]NC1(CCl)CC=[N+]=N1",
   "barrier": 168,
   "reaction_energy": 50,
   "error": 9,
   "type": "[1,4] hydrogen shift"
  },
  {
   "product": "ClCC1=NSCC1.N#N",
   "barrier": 172,
   "reaction_energy": -315,
   "error": 9,
   "type": "loss of nitrogen"
  }
 ]
}

{
 "reactant": "C=C(NN)C(=O)CO",
 "reactions_kj_mol": [
  {
   "product": "N/N=C1\\CC1(O)CO",
   "barrier": 205,
   "reaction_energy": 122,
   "error": 2
  },
  {
   "product": "NN[C]CC(=O)CO",
   "barrier": 238,
   "reaction_energy": 132,
   "error": 2,
   "type": "[1,2] shift of a group"
  },
  {
   "product": "C/C(=N/N)C(=O)CO",
   "barrier": 244,
   "reaction_energy": -43,
   "error": 2,
   "type": "[1,3] hydrogen shift"
  },
  {
   "product": "C=C1NNC1(O)CO",
   "barrier": 253,
   "reaction_energy": 74,
   "error": 2
  },
  {
   "product": "C=C(NN)/C(O)=C\\O",
   "barrier": 302,
   "reaction_energy": 45,
   "error": 2,
   "type": "[1,3] hydrogen shift"
  },
  {
   "product": "CC1(C(=O)CO)NN1",
   "barrier": 333,
   "reaction_energy": 32,
   "error": 2
  },
  {
   "product": "C=C(C=O)NN.C=O",
   "barrier": 458,
   "reaction_energy": 124,
   "error": 2,
   "type": "loss of formaldehyde"
  }
 ]
}

{
 "reactant": "C/C=C1/CCC(CC)C1",
 "reactions_kj_mol": [
  {
   "product": "C=C(CC)CC/C=C\\C",
   "barrier": 292,
   "reaction_energy": 76,
   "error": 2
  }
 ]
}

{
 "reactant": "O=P(O)(O)OP(=O)(O)OCB(O)O",
 "reactions_kj_mol": [
  {
   "product": "O=P(O)(O)OP1(O)(O)OCB(O)O1",
   "barrier": 86,
   "reaction_energy": 12,
   "error": 4
  }
 ]
}

{
 "reactant": "C/C=C(/ON)[C@@]1(N)C[C@@H]1CC",
 "reactions_kj_mol": [
  {
   "product": "C=C(CC)C(N)/C(=C\\C)ON",
   "barrier": 282,
   "reaction_energy": -19,
   "error": 3
  }
 ]
}

{
 "reactant": "C=C1CCN(C=O)C1CC",
 "reactions_kj_mol": [
  {
   "product": "C=C.CC1=CN(C=O)CC1",
   "barrier": 243,
   "reaction_energy": 95,
   "error": 3,
   "type": "loss of ethylene"
  },
  {
   "product": "CC/C=C1\\CCN=COC1",
   "barrier": 245,
   "reaction_energy": 89,
   "error": 3,
   "type": "[3,3] sigmatropic shift"
  },
  {
   "product": "C=C1[CH-]C[NH+](C=O)C1CC",
   "barrier": 358,
   "reaction_energy": 317,
   "error": 3,
   "type": "hydrogen shift"
  },
  {
   "product": "C=C(CCC)CCN=C=O",
   "barrier": 364,
   "reaction_energy": 18,
   "error": 9
  },
  {
   "product": "C#CCCN(C=O)CCC",
   "barrier": 489,
   "reaction_energy": 124,
   "error": 3
  }
 ]
}